Calculated reaction path (electronic energies, gas phase; from a machine-learned potential, ±2 kJ/mol)

CC1ON=C(N)CS1 → CC1ONC(=N)CS1 ([1,3] hydrogen shift)

Start (Å)
C 1.0 -1.4 -2.1
C 0.5 -0.7 -0.8
O -0.9 -0.7 -0.9
N -1.5 -0.2 0.3
C -0.9 0.6 1.0
N -1.7 1.2 2.0
C 0.5 1.2 1.0
S 1.2 0.9 -0.7
H 0.5 -2.4 -2.2
H 2.0 -1.5 -2.1
H 0.6 -0.8 -3.0
H 0.9 -1.3 0.0
H -2.6 0.7 2.2
H -1.2 1.3 2.9
H 1.1 0.7 1.7
H 0.4 2.2 1.2

Saddle point (Å), 198 kJ/mol above the start
C 0.8 -1.3 -2.2
C 0.5 -0.8 -0.8
O -0.9 -0.7 -0.7
N -1.3 -0.3 0.6
C -0.8 0.7 1.2
N -1.8 1.2 2.0
C 0.6 1.2 1.1
S 1.2 0.9 -0.6
H 0.3 -2.3 -2.3
H 1.9 -1.4 -2.3
H 0.4 -0.6 -2.9
H 0.9 -1.4 0.0
H -2.4 0.2 1.3
H -1.6 1.6 2.9
H 1.3 0.6 1.8
H 0.7 2.2 1.3

Product (Å), 20 kJ/mol from the start
C 0.7 -1.2 -2.2
C 0.5 -0.8 -0.7
O -0.9 -0.7 -0.6
N -1.3 -0.5 0.8
C -0.9 0.8 1.3
N -1.7 1.4 2.0
C 0.6 1.1 1.2
S 1.3 0.8 -0.5
H 0.2 -2.2 -2.3
H 1.8 -1.3 -2.3
H 0.3 -0.5 -2.9
H 0.8 -1.5 0.0
H -2.3 -0.5 0.8
H -1.3 2.2 2.4
H 1.1 0.4 1.9
H 0.8 2.1 1.5

Changing bonds at start, saddle and product (Å; atoms numbered as listed): N6-H13 1.01, 1.37, 2.34; N4-H13 2.35, 1.32, 1.01